Isomers, calculated energies in eV (electronic energies, gas phase; best shapes found; from a machine-learned potential)

O=CCCC(=O)c1ccncc1 < OC1CC=C(c2ccncc2)O1 < OC1(c2ccncc2)CC=CO1 < O=CC/C=C(\O)c1ccncc1 < O=C1CC[C@H]2O[C@@H]3C=N[C@H]2C=C13
0.00, 0.13 ± 0.04, 0.28 ± 0.04, 0.35 ± 0.04, 2.29 ± 0.04

COP(N=O)C(=O)CCl < COC1(CCl)OP1N=O < CON1OP1C(=O)CCl < CON1OP1/C(O)=C\Cl
0.00, 0.75 ± 0.09, 1.09 ± 0.09, 1.25 ± 0.09